Calculated reaction energies (electronic energies, gas phase; products apart; ±0.5 kcal/mol)

product, reaction energy (kcal/mol)

Start: CS[C@@]1(C)C[C@H]1Cl
C=CC(C)(Cl)SC	-8.0
CSC(C)/C=C/Cl	-7.5
CSC1(C)C=C1.Cl	+42.2
C=C1CC1Cl.CS	+36.3
CS[C@]1(Cl)C[C@@H]1C	-1.0